Calculated reactions, lowest barriers found (electronic energies, gas phase; products apart; ±0.7 kcal/mol)

Reactions of CC1=C(F)OCN1

| product | barrier (kcal/mol) | reaction energy (kcal/mol) |
|---|---|---|
| C=[NH+]/C(C)=C(\[O-])F | 18 | -9 |
| CC1=[NH+][CH-]OC1F | 63 | 20 |

Reactions of N[C@H]1CO[C@](F)(S)O1

| product | barrier (kcal/mol) | reaction energy (kcal/mol) |
|---|---|---|
| NC(O)COC(F)=S | 42 | 4 |
| N=CCOC(O)(F)S | 43 | 10 |
| NC(CO)OC(F)=S | 47 | 4 |

Reactions of CC(N)(N)C(=C=O)N=C=O

| product | barrier (kcal/mol) | reaction energy (kcal/mol) |
|---|---|---|
| CC1=C(N=C=O)C(=O)N1.N | 44 | 9 |
| C=C(N)N.O=C=NC#CO | 51 | 52 |
| CC1(N)NC(O)=NC1=C=O | 51 | -4 |
| CC1(N)NC(=O)NC1=C=O | 67 | -14 |
| C=C(N)C(=C=O)N=C=O.N | 71 | 15 |
| NC1(N)CC(=O)N=C1C=O | 102 | -11 |